Lowest calculated barriers found (gas phase, electronic energies; reactants and products apart; closed-shell steps only)

CC(=N)OC(C)=O.CP(C)C
* CC(=N)O.CC(=O)CP(C)C, Ea = 73.0 ± 0.8 kcal/mol, ΔE 1.0 ± 0.8 kcal/mol

CC(=N)F.CO
* COC(C)(N)F, Ea = 41.2 ± 0.5 kcal/mol, ΔE -16.9 ± 0.4 kcal/mol  (addition)
* COC(C)=N.F, Ea = 41.6 ± 0.5 kcal/mol, ΔE -8.6 ± 0.4 kcal/mol

C1=CCC=C1.N=CCCO
* OCCCNC1C=CC=C1, Ea = 45.3 ± 0.8 kcal/mol, ΔE -6.0 ± 0.7 kcal/mol  (addition)
* N=C(CCO)C1C=CCC1, Ea = 45.7 ± 0.7 kcal/mol, ΔE -19.1 ± 0.7 kcal/mol  (addition)
* OC/C=C/NC1C=CCC1, Ea = 52.0 ± 2.1 kcal/mol, ΔE -11.3 ± 0.7 kcal/mol  (addition)

C[C@H](O)[C@]1(C)CC[C@H]1C
* C=C(C)C(C)O.C=CC, Ea = 69.0 ± 2.0 kcal/mol, ΔE 20.7 ± 0.4 kcal/mol  (retro-[2+2] cycloaddition)
* CC[C@@H](C)[C@@H](C)C(C)=O, Ea = 79.3 ± 0.4 kcal/mol, ΔE -16.6 ± 0.4 kcal/mol
* C.C[C@@H]1CC[C@@]1(C)C=O, Ea = 88.3 ± 0.4 kcal/mol, ΔE 11.0 ± 0.4 kcal/mol  (loss of methane)